[R]NC(N)=O ([1,3] hydrogen shift): calculated barriers against R (gas phase, electronic energies; closed-shell steps only; lowest routes found; from a machine-learned potential, ±0.5 kcal/mol)

R = 2-oxopropyl: CC(=O)CNC(N)=O → CC(=O)C/N=C(/[NH3+])[O-]

| R | barrier (kcal/mol) | reaction energy (kcal/mol) |
|---|---|---|
| hydroxymethyl | 53 | 36 |
| bromo | 46 | 27 |
| cyanomethyl | 49 | 31 |
| difluoromethyl | 50 | 31 |
| acetoxy | 48 | 29 |
| hydroxy | 51 | 32 |
| chloro | 47 | 28 |
| 2-oxopropyl | 52 | 36 |
| chloromethyl | 51 | 34 |
| carboxymethyl | 51 | 34 |
| methylsulfonyl | 52 | 25 |
| trifluoromethoxy | 50 | 29 |
| 4-cyanophenyl | 46 | 29 |
| cyano | 48 | 27 |
| methoxy | 52 | 35 |
| amino | 52 | 35 |
| phenoxy | 52 | 32 |
| 2-furyl | 48 | 29 |
| trifluoromethyl | 49 | 29 |
| 2-thienyl | 47 | 29 |